Calculated reactions and barriers (gas phase, electronic energies; reactants and products apart; from a machine-learned potential)

CC[C@H](CS)[C@H:1]([NH2:2])[Cl:3] → CCC(CS)[CH:1]=[NH:2].[ClH:3] (loss of hydrogen chloride): broken C1-Cl3, N2-H4; formed Cl3-H4; barrier 26 ± 1 kcal/mol; ΔE = 18 ± 1 kcal/mol

CC[C@@H:1]([C@H](N)Cl)[CH2:2][SH:3] → CC[C:1](C(N)Cl)=[CH2:2].[SH2:3] (loss of hydrogen sulfide): broken C1-H4, C2-S3; formed S3-H4; barrier 74 ± 1 kcal/mol; ΔE = 23 ± 1 kcal/mol

CC[C@@H:1]([C@H](N)Cl)[CH2:2][SH:3] → CC[CH2:1]C(N)Cl.[CH2:2]=[S:3] (fragmentation): broken C1-C2, S3-H4; formed C1-H4; barrier 82 ± 1 kcal/mol; ΔE = 27 ± 1 kcal/mol

CC[C@H:1]([CH2:2][SH:3])[C@H:4](N)Cl → CC[C@@H:1]([CH2:2][C@H:4](N)Cl)[SH:3] (rearrangement): broken C1-C4, C2-S3; formed C1-S3, C2-C4; barrier 93 ± 1 kcal/mol; ΔE = 0 ± 1 kcal/mol

C(/C=[C:4]1/CS1)=[CH2:3].N=C[C:2]([SiH3])=[CH2:1] → N=C[C@@:2]1([SiH3])[CH2:1][CH2:3]C=C[C@:4]12CS2 ([4+2] cycloaddition): formed C1-C3, C2-C4; barrier 18 ± 1 kcal/mol; ΔE = -47 ± 1 kcal/mol

C(/C=[C:4]1/CS1)=[CH2:3].N=C[C:2]([SiH3])=[CH2:1] → N=C[C@:2]1([SiH3])[CH2:1][C@:4]2(C=C[CH2:3]1)CS2 ([4+2] cycloaddition): formed C1-C4, C2-C3; barrier 23 ± 1 kcal/mol; ΔE = -48 ± 1 kcal/mol

C(/C=[C:4]1/CS1)=[CH2:3].N=C[C:2]([SiH3])=[CH2:1] → N=C[C@:2]1([SiH3])[CH2:1][CH2:3]C=C[C@:4]12CS2 ([4+2] cycloaddition): formed C1-C3, C2-C4; barrier 23 ± 1 kcal/mol; ΔE = -48 ± 1 kcal/mol

C(/C=[C:3]1/CS1)=[CH2:2].C=C(C=N)[SiH3:1] → C=C(C=N)[SiH2:1][CH2:2]/C=C\[CH:3]1CS1 (addition): broken Si1-H4; formed Si1-C2, H4-C3; barrier 34 ± 1 kcal/mol; ΔE = -35 ± 1 kcal/mol

C=C/[CH:3]=[C:4]1/CS1.N=C[C:2]([SiH3])=[CH2:1] → C=C[C@@H:3]1[C@@:2]([SiH3])(C=N)[CH2:1][C@@:4]12CS2 ([2+2] cycloaddition): formed C1-C4, C2-C3; barrier 36 ± 2 kcal/mol; ΔE = -21 ± 1 kcal/mol

C(=C1\CS1)/[CH:4]=[CH2:3].N=CC(=[CH2:1])[SiH3:2] → N=CC([CH2:1][CH:4](/C=C1/CS1)[CH3:3])=[SiH2:2] (addition): broken Si2-H5; formed C1-C4, H5-C3; barrier 40 ± 1 kcal/mol; ΔE = -4 ± 1 kcal/mol

CC1=C[CH:1](C)[C:2](=O)[O:3][C:4]1=O → CC(/C=[CH:1]\C)=[C:4]=O.O=[C:2]=[O:3] (retro-[4+2] cycloaddition): broken C1-C2, O3-C4; barrier 51 ± 1 kcal/mol; ΔE = 21 ± 1 kcal/mol

CC1=C[CH:1](C)[C:2](=O)[O:3]C1=O → C/C(=C/[C:1](C)=[C:2]=O)C(=O)[OH:3] (rearrangement): broken C1-H4, C2-O3; formed O3-H4; barrier 63 ± 1 kcal/mol; ΔE = 24 ± 1 kcal/mol

CC1=C[CH:1](C)C(=[O:2])OC1=O → Cc1c[c:1](C)c([OH:2])oc1=O ([1,3] hydrogen shift): broken C1-H3; formed O2-H3; barrier 69 ± 1 kcal/mol; ΔE = 6 ± 1 kcal/mol

CC1C(=O)O[C:3](=[O:4])C([CH3:1])=[CH:2]1 → C[C@H]1C(=O)O[C@:3]2([OH:4])C(=[CH2:1])[C@H:2]12 (rearrangement): broken C1-H5; formed C2-C3, O4-H5; barrier 72 ± 2 kcal/mol; ΔE = 48 ± 1 kcal/mol

C[C:1]1=[CH:2]C([CH3:3])C(=O)OC1=O → C[C@@:1]12C(=O)OC(=O)[C@@H]([CH2:2]1)[CH2:3]2 (rearrangement): broken C3-H4; formed C1-C3, C2-H4; barrier 79 ± 2 kcal/mol; ΔE = 7 ± 1 kcal/mol

CC1[CH:2]=C([CH3:1])C(=O)O[C:3]1=[O:4] → C[C@@H]1[C@@H:2]2C(=[CH2:1])C(=O)O[C@:3]12[OH:4] (rearrangement): broken C1-H5; formed C2-C3, O4-H5; barrier 87 ± 1 kcal/mol; ΔE = 33 ± 1 kcal/mol

CC[C:1]1(C)C(N)=C(C)[O:2]1 → CC/[C:1](C)=C(/N)C(C)=[O:2] (ring opening): broken C1-O2; barrier 28 ± 1 kcal/mol; ΔE = -23 ± 1 kcal/mol

CC[C:1]1(C)C(N)=C(C)[O:2]1 → CC/[C:1](C)=C(\N)C(C)=[O:2] (ring opening): broken C1-O2; barrier 28 ± 1 kcal/mol; ΔE = -23 ± 1 kcal/mol

CC[C:1]1(C)[O:2][C:3](C)=[C:4]1N → CC[C:1](C)=[O:2].C[C:3]#[C:4]N (retro-[2+2] cycloaddition): broken C1-C4, O2-C3; barrier 72 ± 1 kcal/mol; ΔE = 17 ± 1 kcal/mol

CC[C:1]1(C)OC(C)=[C:2]1[NH2:3] → CC[CH:1](C)OC(C)=[C:2]=[NH:3] (rearrangement): broken C1-C2, N3-H4; formed C1-H4; barrier 93 ± 1 kcal/mol; ΔE = 10 ± 1 kcal/mol